Isomers, calculated energies in kcal/mol (electronic energies, gas phase; best shapes found; machine-learned potential)

O=C1CNC1=O < C=C1ONC1=O < O=C=C1CNO1
0, 48 ± 1, 83 ± 1

CCCCC1=C(Cl)C1C < CCCCC1(C)C=C1Cl < C/C=C(\[C]Cl)CCCC
0, 4 ± 1, 23 ± 2